Easiest reactions found, calculated (electronic energies, gas phase; reactants and products apart; closed-shell steps only; machine-learned potential)

Reactions of C=C(N)C/C(C)=C(\N)Cl
- CC1=C(Cl)NC(C)(N)C1: activation energy 1.74 ± 0.03 eV   reaction energy -0.51 ± 0.03 eV
- C=C(C)C(=N)Cl.C=CN: activation energy 2.68 ± 0.03 eV   reaction energy 0.83 ± 0.03 eV
- C=C(N)CC(C)C(=N)Cl: activation energy 2.94 ± 0.03 eV   reaction energy -0.22 ± 0.03 eV  ([1,3] hydrogen shift)

---

Reactions of C/C(F)=C/C(C)Cl
- C=C(F)/C=C/C.Cl: activation energy 2.13 ± 0.02 eV   reaction energy 0.76 ± 0.02 eV  (loss of hydrogen chloride)
- C=C/C=C(/C)F.Cl: activation energy 2.15 ± 0.02 eV   reaction energy 0.72 ± 0.02 eV  (loss of hydrogen chloride)
- C=C=CC(C)Cl.F: activation energy 3.18 ± 0.02 eV   reaction energy 1.25 ± 0.02 eV  (loss of hydrogen fluoride)

---

Reactions of C[C@@H]1[C@@H](F)N1C(=N)C(Br)=C=S
- C=CC(F)/N=C(\N)C(Br)=C=S: activation energy 1.29 ± 0.03 eV   reaction energy -0.56 ± 0.03 eV

---

Reactions of CO/N=C(/C)F
- C=C(F)NOC: activation energy 3.05 ± 0.02 eV   reaction energy 0.71 ± 0.02 eV  ([1,3] hydrogen shift)
- C=C=NOC.F: activation energy 3.23 ± 0.02 eV   reaction energy 1.45 ± 0.02 eV  (loss of hydrogen fluoride)

---

Reactions of CSCCl.O=CO
- CSC(Cl)C(O)O: activation energy 3.29 ± 0.02 eV   reaction energy -0.07 ± 0.02 eV  (addition)
- OC(O)CSCCl: activation energy 3.45 ± 0.02 eV   reaction energy -0.07 ± 0.02 eV  (addition)

---

Reactions of C=CO.ClCc1ccc(Cl)cc1
- O[C@@H]1C[C@@H]2C=C(CCl)[C@H]1C=C2Cl: activation energy 1.59 ± 0.04 eV   reaction energy 0.01 ± 0.04 eV  ([4+2] cycloaddition)
- O=CCC1CC(CCl)=CC=C1Cl: activation energy 1.86 ± 0.04 eV   reaction energy -0.06 ± 0.04 eV  (addition)
- O=CCC1(CCl)C=CC(Cl)=CC1: activation energy 1.95 ± 0.04 eV   reaction energy 0.13 ± 0.04 eV  (addition)
- C[C@@H](O)[C@@H]1C=C(Cl)C=C/C1=C\Cl: activation energy 1.99 ± 0.04 eV   reaction energy 0.25 ± 0.04 eV  (addition)
- O=CCC1(Cl)C=CC(CCl)=CC1: activation energy 2.12 ± 0.04 eV   reaction energy 0.02 ± 0.04 eV  (addition)
- O/C=C\C1C=C(Cl)CC=C1CCl: activation energy 2.42 ± 0.04 eV   reaction energy 0.29 ± 0.04 eV  (addition)
- O/C=C\[C@]1(Cl)C=C[C@@H](CCl)C=C1: activation energy 2.44 ± 0.04 eV   reaction energy 0.44 ± 0.04 eV  (addition)
- C=CO[C@]1(CCl)C=C[C@@H](Cl)C=C1: activation energy 2.87 ± 0.05 eV   reaction energy 0.99 ± 0.04 eV  (addition)